Partners for CC(=O)F: lowest calculated barriers found (electronic energies, gas phase; reactants and products apart; ±1.8 kJ/mol)

hydrazine: CC(=O)NN.F, barrier 69 kJ/mol, ΔE -50 kJ/mol
methylamine: CNC(C)=O.F, barrier 76 kJ/mol, ΔE -45 kJ/mol
boron trifluoride: CC(F)(F)OB(F)F, barrier 91 kJ/mol, ΔE 11 kJ/mol
phosphaethene: C=C(F)OPC, barrier 126 kJ/mol, ΔE -37 kJ/mol
1,3-butadiene: CC1(F)CC=CCO1, barrier 141 kJ/mol, ΔE -64 kJ/mol